Easiest reactions found, calculated (gas phase, no zero-point energy)

# C[C@H]1S[C@@]1(C)P
→ CC(=P)C(C)S: activation energy 190 ± 2 kJ/mol, ΔE = +12 ± 2 kJ/mol
→ C=C(P)C(C)S: activation energy 247 ± 2 kJ/mol, ΔE = +27 ± 2 kJ/mol
→ C=CC(C)(P)S: activation energy 256 ± 2 kJ/mol, ΔE = +31 ± 2 kJ/mol
→ CC(C)C(P)=S: activation energy 276 ± 2 kJ/mol, ΔE = +6 ± 2 kJ/mol
→ C[C@H]1PS[C@@H]1C: activation energy 280 ± 2 kJ/mol, ΔE = -66 ± 2 kJ/mol
→ CC1(P)CCS1: activation energy 331 ± 9 kJ/mol, ΔE = +14 ± 2 kJ/mol